[1,5] hydrogen shift: 6 computed examples (electronic energies, gas phase; closed-shell steps only)

reaction energy, barrier in eV
- CC/C(N=O)=C(\C)NCN → CCC(=N/O)/C(C)=N/CN: -0.31 ± 0.03, 0.04 ± 0.03
- C/C(CC(C)O)=N\C#CF → C=C(CC(C)O)N=C=CF: -0.54 ± 0.03, 1.92 ± 0.03
- CC#C/C(CO)=C(/C)N → CC=C=C(CO)C(C)=N: -0.09 ± 0.03, 1.92 ± 0.03
- CC/N=C(/SC)C(=O)NP → C/C=N/C(SC)=C(\O)NP: 0.49 ± 0.03, 1.97 ± 0.03
- C=C=C(C=C)C1(C)CO1 → C#C/C(=C\C)C1(C)CO1: -0.10 ± 0.02, 2.09 ± 0.02
- C=C1N=C=C(C)C1=O → C=C1C#[N+]C(C)=C1[O-]: 0.21 ± 0.09, 2.62 ± 0.09